Isomers by computed energy, kcal/mol (gas phase, no zero-point energy; best shapes found; from a machine-learned potential, ±0.8 kcal/mol)

O=CCC(C(=O)[O-])C(F)(F)F  0
O=C(O)C(/C=C\[O-])C(F)(F)F  11
O=C(O)C(/C=C/[O-])C(F)(F)F  14
O=CC/C(=C(\[O-])O)C(F)(F)F  14
O=CCO/C([O-])=C/C(F)(F)F  26
O=C1OC[C@@H]([O-])[C@@H]1C(F)(F)F  27
O=C1OC[C@@H]([O-])[C@H]1C(F)(F)F  29